Calculated reactions, lowest barriers found (gas phase, electronic energies; reactants and products apart; machine-learned potential)

**CC(N)C(=N)N1CO1**
- CC(N)/C(N)=N/C=O: barrier 30 ± 2 kcal/mol, energy change -74 ± 1 kcal/mol
- C=[N+]([O-])C(=N)C(C)N: barrier 40 ± 1 kcal/mol, energy change -8 ± 1 kcal/mol  (ring opening)
- CC(N)C1=NOCN1: barrier 44 ± 1 kcal/mol, energy change -26 ± 1 kcal/mol  ([1,3] shift of a group)
- CC(N)[C-](N)[N+]1=CO1: barrier 59 ± 1 kcal/mol, energy change +52 ± 1 kcal/mol  ([1,4] hydrogen shift)

**C=C1CC(=N)S1.OC(=S)C1C=C1**
- CC1(SC(=O)C2C=C2)CC(=N)S1: barrier 28 ± 1 kcal/mol, energy change -26 ± 1 kcal/mol  (addition)
- C=C(S)CC(=N)OC(=S)C1C=C1: barrier 37 ± 1 kcal/mol, energy change -10 ± 1 kcal/mol

**CC/C(=C(/N)C=S)C(F)C=O**
- CC[C@]1(C(=N)C=S)[C@@H](O)[C@@H]1F: barrier 30 ± 1 kcal/mol, energy change +21 ± 1 kcal/mol
- CC/C(=C/C=O)C(=N)C=S.F: barrier 34 ± 1 kcal/mol, energy change +14 ± 1 kcal/mol  (loss of hydrogen fluoride)
- CCC(=C\F)/C(N)=C/S.[C-]#[O+]: barrier 80 ± 2 kcal/mol, energy change +2 ± 1 kcal/mol  (loss of carbon monoxide)

**C=CC(O)(B(N)N=C)C(=C)C**
- C=CC1(O)B(N)NCCC1=C: barrier 47 ± 1 kcal/mol, energy change -24 ± 1 kcal/mol
- C=NB(N)[C@]1(O)C(=C)C[C@H]1C: barrier 66 ± 2 kcal/mol, energy change +1 ± 1 kcal/mol
- C#CC.C=NB(N)/C(O)=C/C: barrier 70 ± 1 kcal/mol, energy change +28 ± 1 kcal/mol
- C=C=C(B(N)N=C)C(=C)C.O: barrier 82 ± 1 kcal/mol, energy change +16 ± 1 kcal/mol  (loss of water)
- C=C.C=NB(N)C(=O)C(=C)C: barrier 87 ± 1 kcal/mol, energy change +14 ± 1 kcal/mol  (loss of ethylene)